[1,3] hydrogen shift: 10 computed examples (gas phase, electronic energies; closed-shell steps only; from a machine-learned potential, ±0.6 kcal/mol)

(barrier, reaction energy; kcal/mol)
C[C@H]1[C@H]2CC[C@]1(/C=C/O)CO2 | C[C@H]1[C@H]2CC[C@]1(CC=O)CO2 | 61.6 | -6.6
C=CN=C=C(Cl)C(N)=O | C=CN=C=C(Cl)C(=N)O | 47.9 | 13.3
CCN/C(=C(/F)CS)C(C)F | CC/N=C(/[C@@H](F)CS)[C@H](C)F | 60.4 | -2.6
N#CC(CC(N)=O)OC(F)(F)F | N#CC(CC(=N)O)OC(F)(F)F | 47.8 | 13.1
C=C(SC)C(O)=C=C=N | C=C(SC)C(=O)C=C=N | 35.9 | -20.9
N#CC(CB(O)O)C(N)=O | N#CC(CB(O)O)C(=N)O | 53.6 | 16.9
CC(=O)COS(=O)(=O)[O-] | C/C(O)=C\OS(=O)(=O)[O-] | 70.0 | 16.0
N/N=C(/O)CCl | N=NC(O)CCl | 77.6 | 9.4
CC(=O)C(C)C#N | C/C(O)=C(/C)C#N | 64.7 | 4.3
NC1=C2CCC(C2)N1 | N=C1N[C@H]2CC[C@@H]1C2 | 24.8 | -52.4